[3,3] sigmatropic shift: 6 computed examples (gas phase, no zero-point energy; from a machine-learned potential)

reaction energy, barrier in kJ/mol
- C=C=C(CO)OC=O → O=COCC#CCO: 2 ± 1, 184 ± 1
- C=C(OC#CC)C(Cl)=C(C)C → C=C=C(Cl)C(C)(C)C(C)=C=O: -91 ± 3, 125 ± 3
- C=C=COC#CF → C#CCC(F)=C=O: -203 ± 2, 72 ± 2
- C#COC/C(C)=C1\CON1 → C=C(C)C1(C=C=O)CON1: -165 ± 3, 70 ± 3
- CC=C=CC(=O)N=C=O → C/C=C(\C=C=O)OC#N: 109 ± 3, 219 ± 3
- C=CSC(C#N)C=O → O=CC=C=NCC=S: 79 ± 2, 141 ± 2